Addition, calculated (electronic energies, gas phase; relative to separate molecules; closed-shell steps only; from a machine-learned potential)

reaction energy in kJ/mol
COC(=O)/C=C/OC(F)(F)F.F → COC(=O)C(F)COC(F)(F)F: -30 ± 4
C=CC(=O)OC.CN(C)C → COC(=O)C(C)CN(C)C: -107 ± 3
CNC.COC(=O)/C=C/c1ccc(Cl)cc1 → COC(=O)C(Cc1ccc(Cl)cc1)N(C)C: -61 ± 5
COC(=O)/C=C/CF.O=CO → CO/C(O)=C\C(CF)C(=O)O: 3 ± 3
BC.C=CC(=O)OC → CBC(C)C(=O)OC: -149 ± 2
C1=CCC=C1.COC/C=C/C(=O)OC → COC/C(=C/C(=O)OC)C1C=CCC1: -80 ± 2
COC(=O)/C=C\c1cccs1.CS → COC(=O)C(Cc1cccs1)SC: -85 ± 4
C#[N+][O-].COC(=O)/C=C/c1cccs1 → COC(=O)/C=C/C1=CC(/C=N\[O-])C=[S+]1: 85 ± 9
C=CC/C=C/C(=O)OC.CCO → CCOC(C)C/C=C/C(=O)OC: -81 ± 2
Br.COC(=O)/C=C/CCl → COC(=O)C(Br)CCCl: -78 ± 3